Computed activation energies (gas phase, electronic energies; relative to separate molecules; closed-shell steps only)

C=C1CCCC1(CC)OCC

| product | barrier (kJ/mol) | kind |
|---|---|---|
| C=C.CCOC1=C(C)CCC1 | 250 ± 2 | loss of ethylene |
| C=CC(CC)(OCC)C(=C)C | 361 ± 9 |  |

---

C=CN(C)C.NCCS(=O)(=O)Cl

| product | barrier (kJ/mol) | kind |
|---|---|---|
| CC(NCCS(=O)(=O)Cl)N(C)C | 183 ± 4 | addition |
| CN(C)CCOS(=O)(Cl)=CCN | 282 ± 4 | addition |

---

CC(=O)CCN(C)C(C)=O

| product | barrier (kJ/mol) | kind |
|---|---|---|
| C/N=C(\C)O.C=CC(C)=O | 192 ± 3 |  |
| CC(=O)N(C)C/C=C(/C)O | 267 ± 3 |  |
| C/N=C(/C)O.C=CC(C)=O | 269 ± 3 |  |
| C=C(O)N(C)CCC(C)=O | 277 ± 3 | [1,3] hydrogen shift |
| CC(=O)N(C)C/C=C(\C)O | 302 ± 3 | [1,3] hydrogen shift |
| CC(=O)N1CCC(C)(O)C1 | 346 ± 3 |  |
| C.CC(=O)N(C)CC=C=O | 377 ± 3 | loss of methane |
| C=NCCC(C)=O.CC=O | 398 ± 3 | loss of acetaldehyde |

---

C[C@]12C[C@H]1C[C@H]2F

| product | barrier (kJ/mol) | kind |
|---|---|---|
| CC1=C[C@H]2C[C@@H]12.F | 262 ± 2 | loss of hydrogen fluoride |
| CC1=C(C)C(F)C1 | 285 ± 9 |  |
| CC1(C)C=CC1F | 332 ± 2 |  |
| C[C@@H]1C=CC[C@H]1F | 395 ± 9 |  |
| C[C@H]1CC=C[C@H]1F | 459 ± 2 |  |

---

C#CC(O)(C=N)N=N

| product | barrier (kJ/mol) | kind |
|---|---|---|
| C=C=C(O)C=N.N#N | 32 ± 2 | loss of nitrogen |
| C#C/C(O)=C/N.N#N | 62 ± 3 | loss of nitrogen |
| C#C/C(O)=N\N.C#N | 132 ± 2 | loss of hydrogen cyanide |
| C#N.C=C=C(O)N=N | 190 ± 2 | loss of hydrogen cyanide |
| C#C/C(O)=N/N.C#N | 209 ± 3 | loss of hydrogen cyanide |
| C=C1OC1(C=N)N=N | 311 ± 2 |  |

---

O=C=C=C1OCCC1F

| product | barrier (kJ/mol) | kind |
|---|---|---|
| F.O=C=C=C1C=CCO1 | 258 ± 3 | loss of hydrogen fluoride |
| O=CC#CC(F)CC=O | 347 ± 4 |  |
| O=C=C=CC(F)CC=O | 352 ± 3 |  |
| OC#CC1=C(F)CCO1 | 362 ± 3 | [1,5] hydrogen shift |
| O=C=C=C=C(F)CCO | 369 ± 3 |  |
| O=C=C=C1CC(F)CO1 | 375 ± 3 |  |

---

CP(C)CS(=O)(=O)Cl.CS

| product | barrier (kJ/mol) | kind |
|---|---|---|
| CSS(=O)(=O)CP(C)C.Cl | 169 ± 3 |  |
| CSS(=O)(O)(Cl)CP(C)C | 193 ± 3 | addition |

---

C=C(SC#N)[SiH](C)C

| product | barrier (kJ/mol) | kind |
|---|---|---|
| C#C[SiH](C)C.N=C=S | 205 ± 2 |  |
| C=C[Si](C)(C)N=C=S | 215 ± 2 |  |
| C=C(N=C=S)[SiH](C)C | 262 ± 3 | [1,3] shift of a group |
| C=C1SC=N[Si]1(C)C | 266 ± 3 |  |
| C#C[SiH](C)C.N#CS | 282 ± 2 |  |
| C=C=[Si](C)C.N=C=S | 292 ± 2 |  |
| C=C=S.C[SiH](C)C#N | 365 ± 9 |  |

---

C=CCCN(C)C(=O)CC(=C)C

| product | barrier (kJ/mol) | kind |
|---|---|---|
| C=CCCN(C)C1(O)CC(=C)C1 | 278 ± 4 |  |
| C=C(C)/C=C1/OCCCCN1C | 310 ± 4 |  |
| C=CC[C@H]1C[C@@H](C)CC(=O)N1C | 457 ± 4 |  |

---

CN.O=S(=O)(Cl)CF

| product | barrier (kJ/mol) | kind |
|---|---|---|
| CNS(=O)(=O)CF.Cl | 87 ± 2 |  |
| C[NH2+]S(=O)([O-])=CF.Cl | 151 ± 2 |  |
| CNS(=O)(O)(Cl)CF | 188 ± 2 | addition |
| C[NH2+]CF.O=S=O.[Cl-] | 199 ± 2 | loss of chloride |
| C[NH3+].O=S([O-])(Cl)=CF | 290 ± 2 | hydrogen shift, carried by another molecule |

---

CSC1=CCCS1(=O)=O

| product | barrier (kJ/mol) | kind |
|---|---|---|
| CSC1=S(=O)(O)CC=C1 | 259 ± 3 | [1,5] hydrogen shift |
| CSC1=CCC=S1(=O)O | 275 ± 3 | [1,3] hydrogen shift |
| C/C=C\C(SC)=S(=O)=O | 345 ± 3 |  |
| C=[S+]C1=S(=O)([O-])CCC1 | 349 ± 9 | [1,4] hydrogen shift |
| C=S.O=S1(O)=C=CCC1 | 354 ± 3 |  |

---

CC(=O)CCS(=O)(=O)Cl.NO

| product | barrier (kJ/mol) | kind |
|---|---|---|
| CC(=O)CCS(=O)(=O)NO.Cl | 101 ± 3 |  |
| CC(=O)CCS(=O)(O)(Cl)ON | 198 ± 3 | addition |
| CC(=O)CC=S(=O)=O.[Cl-].[NH3+]O | 220 ± 3 | loss of chloride |